Calculated reaction energies (electronic energies, gas phase; products apart; ±0.7 kcal/mol)

reactant: C[C:3]1([S:2][CH3:1])C(N)=[CH:4]1
product: C[C:3]1=C(N)[CH2:4]1.[CH2:1]=[S:2]
bonds: broken C1–H5, S2–C3; formed C4–H5
reaction energy: 28.8 kcal/mol

reactant: C[S:1][C:2]1(C)C=C1[NH2:3]
product: C[C:2]1=CC1=[NH:3].C[SH:1]
bonds: broken S1–C2, N3–H4; formed S1–H4
reaction energy: 20.5 kcal/mol

reactant: CS[C:1]1(C)C=[C:2]1[NH2:3]
product: CS[CH:1](C)C=[C:2]=[NH:3]
bonds: broken C1–C2, N3–H4; formed C1–H4
reaction energy: -22.4 kcal/mol

---

reactant: C=[C:1]1C(=[S:2])CCC[C:3]1(C=O)[NH2:4]
product: C=[C:1]=C(CCC[C:3](C=O)=[NH:4])[SH:2]
bonds: broken C1–C3, N4–H5; formed S2–H5
reaction energy: 31.3 kcal/mol

reactant: N[C:4]1(C=O)C(=[CH2:1])C(=S)C[CH2:2][CH2:3]1
product: N/[C:4](C=O)=C(/C(=S)C[CH:2]=[CH2:3])[CH3:1]
bonds: broken C2–H5, C3–C4; formed C1–H5
reaction energy: 11.3 kcal/mol

reactant: C=C1C(=S)CC[CH2:1][C:2]1(C=O)[NH2:3]
product: C=C1C(=S)CC[CH:1]=[C:2]1C=O.[NH3:3]
bonds: broken C1–H4, C2–N3; formed N3–H4
reaction energy: 8.4 kcal/mol

reactant: C=C1C(=S)CCC[C:1]1([NH2:2])[CH:3]=O
product: C=C1C(=S)CCC[C:1]1=[NH:2].[H:4][H:5].[O+]#[C-:3]
bonds: broken C1–C3, N2–H4, C3–H5; formed H4–H5
reaction energy: 29.8 kcal/mol

reactant: C=[C:1]1C(=S)CCC[C:2]1(C=O)[NH2:3]
product: C=[CH:1]C(=S)CCC[C:2](C=O)=[NH:3]
bonds: broken C1–C2, N3–H4; formed C1–H4
reaction energy: 13.9 kcal/mol

reactant: C=C1C(=S)CC[CH2:1][C:2]1(C=O)[NH2:3]
product: C=C(C(=S)CC[CH3:1])[C:2](C=O)=[NH:3]
bonds: broken C1–C2, N3–H4; formed C1–H4
reaction energy: 14.5 kcal/mol

---

reactant: C[CH:1](C)C(=C\C=[S:2])/C=C/O
product: C[C:1](C)=C(/C=C\[SH:2])/C=C/O
bonds: broken C1–H3; formed S2–H3
reaction energy: 1.1 kcal/mol

reactant: CC(C)C(/C=[CH:1]/O)=[CH:2]\C=S
product: CC(C)C1=C[C@H:1](O)[C@H:2]1C=S
bonds: formed C1–C2
reaction energy: 13.1 kcal/mol

reactant: CC(C)C(=C\C=S)/[CH:1]=C/[OH:2]
product: CC(C)/C(=C\C=S)[CH2:1]C=[O:2]
bonds: broken O2–H3; formed C1–H3
reaction energy: -3.9 kcal/mol

reactant: CC(C)C(=C\[CH:2]=S)/C=[CH:1]/O
product: CC(C)/C(C=[C:2]=S)=C/[CH2:1]O
bonds: broken C2–H3; formed C1–H3
reaction energy: 10.0 kcal/mol